Isomers by computed energy, kJ/mol (electronic energies, gas phase; best shapes found; from a machine-learned potential, ±4 kJ/mol)

| isomer | energy |
|---|---|
| CC(=O)NC/C=C/OC(F)(F)F | 0 |
| CC1(N)CC=C(OC(F)(F)F)O1 | 38 |
| C=CC(OC(C)=N)OC(F)(F)F | 55 |